Calculated reaction energies (gas phase, electronic energies; products apart; closed-shell steps only; machine-learned potential, ±0.5 kcal/mol)

Start: ClC1=CCOC1Br
1. Br.Clc1ccoc1; reaction energy +4 kcal/mol
2. ClC1=COCC1Br; reaction energy +1 kcal/mol
3. O=CC/C(Cl)=C/Br; reaction energy +4 kcal/mol

Start: CCONC1(Cl)OCO1
1. CCON=C1OCO1.Cl; reaction energy +7 kcal/mol
2. C=O.CCONC(=O)Cl; reaction energy -13 kcal/mol

Start: FC1=CCOC1
1. Fc1ccoc1.[H][H]; reaction energy +17 kcal/mol
2. C=CC(F)C=O; reaction energy -2 kcal/mol
3. C=C(F)CC=O; reaction energy -6 kcal/mol
4. C=CC1(F)CO1; reaction energy +12 kcal/mol